Isomers, calculated energies in kcal/mol (gas phase, electronic energies; best shapes found; from a machine-learned potential, ±0.6 kcal/mol)

C#CS[C@@]1(F)CCCO[C@@H]1N  0.0
N[C@H]1O[C@@H]2C[C]S[C@@]1(F)CC2  15.8
C#CSC(F)(C=N)CCCO  17.7

CC1(C#N)CCON1  0.0
C=CC(C)(C#N)NO  10.1
C=C(C#N)CCON  12.7
C=CONC(C)=C=N  43.0

CC1CN(CO)C1=P  0.0
OCN1C[C@@H]2C[C@@]21P  23.8
OC[NH+]1CC2[CH-]C21P  84.7

CNC1=C(C(C)=O)CC1  0.0
CO/C(C)=C/CCC#N  2.0
CO/C(C)=C1/CCC1=N  17.9

CCC(=O)/C=C(/C)CBr  0.0
CCC1=C[C@@H](C)[C@@H](Br)O1  1.6
CC/C(O)=C/C(C)=C\Br  9.8
C=C(/C=C(\O)CC)CBr  9.9
C/C=C(O)/C=C(/C)CBr  10.0
CCC(O)=C=C(C)CBr  25.1

CCC(=C=C(O)F)C=O  0.0
CCC1OC(F)=C=C1O  10.8
CCC1(C=O)O/C1=C/F  13.5
CCC(O)(C#CF)C=O  20.6